Loss of hydrogen chloride, calculated barrier and reaction energy (gas phase, no zero-point energy; products apart; closed-shell steps only; ±0.03 eV)

barrier, reaction energy in eV
NC1(Cl)N=C1O>>Cl.NC1=NC1=O  0.77  -0.15
CNC(C)(C)C(N)NCCl>>C=NC(N)C(C)(C)NC.Cl  1.06  0.89
NC1(Cl)N=C1O>>Cl.N=C1N=C1O  1.35  0.72
CC(=O)C(O)(Cl)C(P)(S)S>>CC(=O)C(=O)C(P)(S)S.Cl  1.61  0.39
CC(=N)O[C@]1(Cl)CC[C@]1(C)O>>CC(=N)OC1=CCC1(C)O.Cl  2.00  0.95
C[C@H]1N[C@@H](S)C[C@@]1(C)Cl>>CC1=C[C@H](S)N[C@@H]1C.Cl  2.11  0.75
CC[C@H]([C@@H](C)CP)[C@H](Cl)CBr>>CC/C(=C/CBr)C(C)CP.Cl  2.18  0.54
COC(C)CNCl>>COC(C)C=N.Cl  2.46  -0.48
N[C@H]1C[C@H](Cl)P(Cl)N=C(F)N1>>Cl.NC1CC(Cl)=PN=C(F)N1  2.49  1.49
CC[C@H]([C@@H](C)CP)[C@H](Cl)CBr>>CC[C@@H](/C=C\Br)[C@@H](C)CP.Cl  2.55  0.65
C[C@H]1N[C@@H](S)C[C@@]1(C)Cl>>C=C1C[C@H](S)N[C@@H]1C.Cl  2.63  0.93
C=C(Cl)C(C)(O)OC>>C=C(OC)C(C)=O.Cl  2.74  0.26
ClCC1=NCSCC1Br>>C=C1N=CSCC1Br.Cl  2.84  0.47
C=C[C@]1(CN)O[C@H]1P(C)Cl>>C=C[C@]1(CN)O[C@H]1P=C.Cl  2.85  1.77
CCC(N)/C(Cl)=C(\CCl)SC>>CCC(N)=C=C(CCl)SC.Cl  3.08  0.98